Loss of hydrogen cyanide: 6 computed examples (electronic energies, gas phase; products apart; closed-shell steps only; machine-learned potential, ±0.02 eV)

(reaction energy, barrier; eV)
C/C=C(/C)C(Br)C=N → C#N.CC/C(C)=C/Br: 0.41, 1.91
C=NC1(C)C=C(O)C[SiH2]1 → C#N.CC1=CC(O)C[SiH2]1: 0.22, 1.94
C/C=C(/N)OC#N → C#N.C=CC(N)=O: -0.65, 2.30
C=NC1OCN=C1C → C#N.CC1=COCN1: 0.78, 2.36
CCC1CN1C=N → C#N.CCC1CN1: 0.54, 2.74
CC1(C#N)[BH2-][NH2+]C1 → C#N.CC1=[BH-][NH2+]C1: 1.87, 4.08